Easiest reactions found, calculated (gas phase, electronic energies; relative to separate molecules; closed-shell steps only; ±0.03 eV)

product, barrier, reaction energy (eV)

CCO[SiH2]O.O[C@@H](P)[C@@H]1CN1
CCO[Si@@H](O)N[C@@H](C)[C@@H](O)P	2.68	-2.63
C=C(ON)C1COCC1=N
C/C(=C\COCC#N)ON	1.89	0.01
C=C(CCOCC#N)ON	2.73	0.15
C[C@@]1([C@@H]2COCC2=N)NO1	3.23	-0.14
C=C1ONC(=N)C1COC	3.45	-0.09
NO[C@@H]1CN=C2COC[C@@H]21	4.32	-0.29